[1,3] shift of a group: 6 computed examples (electronic energies, gas phase; closed-shell steps only; from a machine-learned potential, ±2 kJ/mol)

barrier, reaction energy in kJ/mol
- CC(=O)C(Br)C[O-] → CC(=O)OC[CH-]Br: 92, +75
- O=C(O)C(Br)C[O-] → O=C(O)OC[CH-]Br: 99, +82
- CSC(Br)C[O-] → CSOC[CH-]Br: 176, +157
- CC(C)(C)N(C#[O+])CCl → CC(C)(C)N=C=[O+]CCl: 204, +56
- CSC(=O)CC(=O)C(C)C → COC(=S)CC(=O)C(C)C: 275, +67
- N/C(=C\F)OCF → NC(=O)C(F)CF: 280, -140